Calculated relative energies of isomers, eV (gas phase, no zero-point energy; best shapes found; from a machine-learned potential, ±0.02 eV)

NC(N)(S)C(S)Cl < N[C@@]([NH3+])([S-])[C@H](S)Cl < N[C@@]([NH3+])([S-])[C@@H](S)Cl
0.00, 0.50, 0.62

CC(=O)NP1CC=C(C)O1 < C[C@@H]1NP2C=C[C@@](C)(O1)O2 < C=C1C=CP(NC(C)O)O1 < CC(=N)OC1(C)CC=PO1 < C[C@@H]1N=PC=C[C@](C)(O)O1
0.00, 0.66, 0.86, 1.19, 2.27

C=C/C(=C/C)C(=C)Cl < C#C/C(CC)=C(\C)Cl < C=C1/C(=C(\C)Cl)C1C < C=C(Cl)C1=C(C)C1C
0.00, 0.42, 1.03, 1.11

CC1(N)SC(=N)C1=S < NC1=C([S-])CC(=[NH2+])S1 < C=C(N)SC(N)=C=S
0.00, 0.46, 0.94

C=C1N=C(C)O[SiH]1C < C=C1N=C(C)[SiH](C)O1 < Cc1nc(C)[si](C)o1
0.00, 0.27, 0.93

CCOC(=O)C(C)Cl < CCOC(C)C(=O)Cl < C=CC(O)(Cl)OCC < CCO/C(O)=C(/C)Cl
0.00, 0.55, 1.09, 1.17

C[C@@H]1C(C=N)=CCN[C@@H]1C < C/C=C(C=N)\C(C)=C(/C)N < C=C/C(C=N)=C(/C)C(C)N < C=C[C@@]1(C=N)C[C@H]1[C@@H](C)N
0.00, 0.15, 0.69, 0.97

O=C(O)/C=C\C1CCC1 < O=C1OC1CC1CCC1 < O/C1=C/C=C/CCCO1
0.00, 1.19, 1.23